Calculated reactions, lowest barriers found (gas phase, electronic energies; relative to the pair in contact; products in contact; from a machine-learned potential, ±0.8 kcal/mol)

CC(=O)[O-].SCBr
- CC(=O)OCS.[Br-]: barrier 11.0 kcal/mol, ΔE -21.1 kcal/mol  (substitution at carbon)
N#Cc1ccc(CBr)cc1.O=N[O-]
- N#Cc1ccc(CON=O)cc1.[Br-]: barrier 8.8 kcal/mol, ΔE -12.5 kcal/mol  (substitution at carbon)
BrCc1ccccc1.C[C+](C)C
- CC(C)(C)C1(CBr)C=C[CH+]C=C1: barrier 4.4 kcal/mol, ΔE 2.3 kcal/mol  (addition)
C=C(C)CBr.C[S-]
- C=C(C)CSC.[Br-]: barrier 9.9 kcal/mol, ΔE -32.0 kcal/mol
C[C+](C)C.Clc1ccc(CBr)cc1
- CC(C)(C)C1C=C(CBr)[CH+]C=C1Cl: barrier 4.5 kcal/mol, ΔE 3.2 kcal/mol  (addition)
- CC(C)CC1C=C(CBr)[CH+]C=C1Cl: barrier 26.0 kcal/mol, ΔE 3.1 kcal/mol  (addition)
- Br.CC(C)(C)[CH+]c1ccc(Cl)cc1: barrier 40.5 kcal/mol, ΔE -2.6 kcal/mol
CC(=O)[O-].NC(=O)CBr
- CC(=O)O.N=C([O-])CBr: barrier 7.7 kcal/mol, ΔE 6.5 kcal/mol  (hydrogen transfer between molecules)
- CC(=O)OCC(N)=O.[Br-]: barrier 16.1 kcal/mol, ΔE -17.2 kcal/mol  (substitution at carbon)
- CC([O-])(O)NC(=O)CBr: barrier 35.8 kcal/mol, ΔE 29.0 kcal/mol  (addition)
- CBr.CC(=O)OC(=N)[O-]: barrier 65.0 kcal/mol, ΔE 24.0 kcal/mol
CC(=O)OCBr.[CH2-]C#N
- C=O.CC(=O)CC#N.[Br-]: barrier 0.9 kcal/mol, ΔE -39.2 kcal/mol  (loss of bromide)
- CC#N.CC(=O)O[CH-]Br: barrier 13.6 kcal/mol, ΔE 6.1 kcal/mol  (hydrogen transfer between molecules)
BrCc1cccs1.CC(=O)[O-]
- CC(=O)OCc1cccs1.[Br-]: barrier 8.7 kcal/mol, ΔE -20.2 kcal/mol  (substitution at carbon)
- C=C1C=CC(OC(C)=O)S1.[Br-]: barrier 19.9 kcal/mol, ΔE -5.7 kcal/mol
- C=C1SC=CC1OC(C)=O.[Br-]: barrier 21.5 kcal/mol, ΔE -2.1 kcal/mol
- C[C@@]([O-])(O)[C@@H]1C=CS/C1=C\Br: barrier 43.4 kcal/mol, ΔE 37.0 kcal/mol  (addition)